Partners for N#C/C=C/CCl: lowest computed barriers found (gas phase, no zero-point energy; relative to separate molecules; closed-shell steps only; ±3 kJ/mol)

- hydrazine → N=C=CC(CCl)NN (barrier 169 kJ/mol, reaction energy 13 kJ/mol)
- hydrogen bromide → N#CCC(Br)CCl (barrier 166 kJ/mol, reaction energy -86 kJ/mol)
- dimethylborane → CB(C)C(CCl)CC#N (barrier 35 kJ/mol, reaction energy -146 kJ/mol)
- vinyl alcohol → N#CCC(CCl)CC=O (barrier 104 kJ/mol, reaction energy -144 kJ/mol)
- water → N#CCC(O)CCl (barrier 216 kJ/mol, reaction energy -65 kJ/mol)
- 1-methoxybutadiene → CO[C@H]1C=CC[C@H](CCl)[C@H]1C#N (barrier 78 kJ/mol, reaction energy -166 kJ/mol)
- methylenetrimethylphosphorane → CP1(C)(C)CC(CCl)C1C#N (barrier 13 kJ/mol, reaction energy -89 kJ/mol)
- hydrogen chloride → N=C(Cl)/C=C/CCl (barrier 160 kJ/mol, reaction energy -23 kJ/mol)